Isomers by computed energy, kcal/mol (electronic energies, gas phase; best shapes found; from a machine-learned potential)

C=C/N=C\C=N  0
C=C=N/C=C\N  1 ± 1
C=C1N=CC1N  9 ± 1
CC#[N+][CH-]C=N  18 ± 1
C=C1[N-]C=C[NH2+]1  20 ± 1

---

CCC1=[N+]([O-])C(N)C1=N  0
C=C/C(N=O)=C(/N)CN  4 ± 1
C/C=C(N=O)\C(N)=C\N  9 ± 1
C[C@@H]1C(N=O)=C(N)[C@@H]1N  10 ± 1
C/C=C(/N[O-])C(=N)C=[NH2+]  27 ± 2

---

O=C1N=C(F)NCS1  0
O=C=N/C(F)=N\CS  12 ± 1
O=C/N=C(/F)NC=S  15 ± 1
C=N/C(F)=N\C(O)=S  25 ± 1

---

C=C=C(O)C=S  0
OCC#CC=S  11 ± 1
OC=C=C=CS  15 ± 1
C=C=C=CSO  25 ± 1
SC=C=C1CO1  32 ± 1